Isomers by computed energy, kcal/mol (gas phase, electronic energies; best shapes found; machine-learned potential, ±0.6 kcal/mol)

C\N=C(C)/C=C\C=N\C  0.0
C=NC(C)/C=C\C=N\C  4.7
CN=C=C[C@H]1[C@H](C)N1C  26.6
CN=C=C=CC(C)NC  30.7

CCC[Si@H]1O[C@H](C)C[C@@H]1C  0.0
CCC[C@]1(C)C[C@@H](C)O[SiH2]1  10.4
C=C(CC(C)O)[SiH2]CCC  46.3
CCC[SiH2][C@]1(C)C[C@@H](C)O1  55.3
CCC[SiH2][C@]1(C)[CH-][C@@H](C)[OH+]1  139.9

N=CC(=S)/C=C\N  0.0
C=CC(=C=N)SN  31.1
N=C[C@]12C[C@H]1NS2  45.9
N=CC1(SN)C=C1  58.0

CC1=[N+]([O-])CC=CC1C  0.0
C=C1C(C)C=CCN1O  7.8
C=C1[C@H](C)C[C@@H]2CN1O2  25.2
CC1=[N+](O)[CH-]C=CC1C  26.2
C=C1C(C)C=CC[NH+]1[O-]  29.0